[R]C1=CC(=O)C=CC1=O with hydrogen sulfide (addition): computed barriers for 7 substituents R (gas phase, no zero-point energy; relative to separate molecules; lowest routes found; from a machine-learned potential)

R = cyclopropyl: O=C1C=CC(=O)C(C2CC2)=C1.S → O=C1C=CC(=O)C(S)(C2CC2)C1

R,barrier / kcal/mol,reaction energy / kcal/mol
cyclopropyl,45.1 ± 0.9,-11.9 ± 0.8
isopropenyl,45.4 ± 0.9,-10.6 ± 0.9
dimethylphosphino,47.9 ± 0.8,-15.6 ± 0.8
acetoxy,50.0 ± 2.2,-15.6 ± 0.9
fluoromethyl,51.9 ± 0.8,-13.0 ± 0.8
cyanomethyl,52.8 ± 0.9,-12.5 ± 0.8
difluoromethyl,53.9 ± 0.9,-16.0 ± 0.8